Calculated reaction energies (gas phase, electronic energies; products apart; closed-shell steps only; machine-learned potential, ±0.6 kcal/mol)

product, reaction energy (kcal/mol)

From CC1(C)NNC(C)(O)S1
CC(=O)NNC(C)(C)S	-6.0
CC1=NNC(C)(C)S1.O	2.2  (loss of water)
C=C(O)SC(C)(C)NN	20.6

* * *

From COC(C)(CN)C(=O)SC
C=O.CS/C(O)=C(\C)CN	26.0  (loss of formaldehyde)
C=O.CS/C(O)=C(/C)CN	29.9  (loss of formaldehyde)
CCC(N)(OC)C(=O)SC	-5.3
C=S.COC(C)(C=O)CN	40.2

* * *

From CC(C)(N)C(=S)CO
CC1(C)NC1(S)CO	15.2
CC(C)=N.OC[C]S	66.2
C=C(SO)C(C)(C)N	13.0  ([1,3] shift of a group)
C=O.CC(C)(N)C=S	23.2  (loss of formaldehyde)

* * *

From C=NC(=O)C(=C)C(C)=S
C=C=C(C)SCN=C=O	0.5  ([3,3] sigmatropic shift)
C=C1SCNC(=O)C1=C	-21.3
C=NC1(O)SC(=C)C1=C	14.6
C=NC(=O)C(=C)C(=C)S	3.7  ([1,3] hydrogen shift)
C#CC(C)=S.CN=C=O	23.3

* * *

From C=NC(P)(CC)C(=C)S
C=C1SCNC1(P)CC	-20.9
C#N.CC/C(P)=C(/C)S	-5.8  (loss of hydrogen cyanide)
C=C=S.CC/C(P)=N/C	17.4
C=N[C@]1(CC)P[C@@]1(C)S	-8.0
C=C.C=N/C(P)=C(\C)S	18.2  (loss of ethylene)
C=NC(P)(CC)C(C)=S	-4.3  ([1,3] hydrogen shift)

* * *

From NC(=S)C#CC(=O)Cl
NC(=S)C1=C(Cl)C1=O	11.8
N=C(S)C#CC(=O)Cl	11.5  ([1,3] hydrogen shift)
NC1=C=C(C(=O)Cl)S1	44.9  (ring closure (ring of 4))
C#CC(=O)Cl.N=C=S	16.7
N=C1S/C1=C\C(=O)Cl	0.1